Isomers, calculated energies in kcal/mol (electronic energies, gas phase; best shapes found; ±0.6 kcal/mol)

| isomer | energy |
|---|---|
| C[C@]12CCN[C@@]1(O)S2 | 0.0 |
| CC1=CCNC1(O)S | 2.1 |
| CC1=CC[NH2+]C1(O)[S-] | 12.9 |